Calculated reactions, lowest barriers found (gas phase, electronic energies; reactants and products apart; closed-shell steps only; machine-learned potential)

**C=CN(C)C.Fc1ccc[nH]1**
- CC(N(C)C)n1cccc1F: activation energy 93 ± 3 kJ/mol   ΔE = -84 ± 3 kJ/mol
- C[C@@H](N(C)C)[C@@]1(F)C=CC=N1: activation energy 100 ± 3 kJ/mol   ΔE = -29 ± 3 kJ/mol

**CSNC(C)O**
- CC=O.CSN: activation energy 187 ± 2 kJ/mol   ΔE = 55 ± 2 kJ/mol
- C=S.CC(N)O: activation energy 232 ± 2 kJ/mol   ΔE = 71 ± 2 kJ/mol
- C/C=N/SC.O: activation energy 237 ± 2 kJ/mol   ΔE = 37 ± 2 kJ/mol
- C=CNSC.O: activation energy 240 ± 2 kJ/mol   ΔE = 65 ± 2 kJ/mol
- C/C=N\SC.O: activation energy 243 ± 2 kJ/mol   ΔE = 35 ± 2 kJ/mol
- C.C/C(O)=[NH+]\[S-]: activation energy 273 ± 9 kJ/mol   ΔE = 63 ± 2 kJ/mol
- C.CS/N=C/O: activation energy 383 ± 9 kJ/mol   ΔE = 37 ± 2 kJ/mol
- C.CS/N=C\O: activation energy 423 ± 2 kJ/mol   ΔE = 34 ± 2 kJ/mol

**CNO[C@@H](C)[C@@H](C)S**
- C=N.C[C@H](O)[C@@H](C)S: activation energy 252 ± 2 kJ/mol   ΔE = -76 ± 2 kJ/mol

**O=CO.OCc1ccc[nH]1**
- O=COC1(CO)CC=CN1: activation energy 128 ± 3 kJ/mol   ΔE = 21 ± 3 kJ/mol
- O=COC1CC=C(CO)N1: activation energy 131 ± 3 kJ/mol   ΔE = 23 ± 3 kJ/mol
- OC[C@@]12C=C[C@@H](N1)[C@H](O)O2: activation energy 140 ± 3 kJ/mol   ΔE = 100 ± 3 kJ/mol
- O=CO[C@@H]1C=CN[C@H]1CO: activation energy 147 ± 3 kJ/mol   ΔE = 32 ± 3 kJ/mol
- OC[C@@]12C=C[C@@H](N1)O[C@@H]2O: activation energy 166 ± 3 kJ/mol   ΔE = 113 ± 3 kJ/mol
- OCC1=NC=CC1C(O)O: activation energy 182 ± 3 kJ/mol   ΔE = 55 ± 3 kJ/mol
- O=C(O)C1(CO)C=CCN1: activation energy 194 ± 3 kJ/mol   ΔE = -4 ± 3 kJ/mol
- OCC1=CC(C(O)O)C=N1: activation energy 205 ± 3 kJ/mol   ΔE = 62 ± 3 kJ/mol
- OCc1cccn1C(O)O: activation energy 221 ± 3 kJ/mol   ΔE = 0 ± 3 kJ/mol